Lowest calculated barriers found (gas phase, electronic energies; products apart; closed-shell steps only)

**C[C@H]1C[C@H](S)C12CC2**
1. CC(C)C1(C=S)CC1; Ea = 278 ± 2 kJ/mol, energy change -33 ± 2 kJ/mol
2. CC(CC=S)C1CC1; Ea = 279 ± 2 kJ/mol, energy change -13 ± 2 kJ/mol
3. CC1C=CC12CC2.S; Ea = 301 ± 2 kJ/mol, energy change 114 ± 2 kJ/mol  (loss of hydrogen sulfide)
4. C=C1C[C@@H](S)C[C@@H]1C; Ea = 317 ± 9 kJ/mol, energy change -107 ± 2 kJ/mol